Computed reactant, transition state and product (gas phase, electronic energies; ±0.6 kcal/mol)

C/N=N/[C@](C)(N)[C@H](N)F → C/N=N/C(C)(N)C=N.F (loss of hydrogen fluoride)

Start (Å)
C -1.8 -1.9 1.8
N -0.7 -1.5 1.0
N -0.9 -0.4 0.4
C 0.3 0.1 -0.4
C -0.2 0.0 -1.8
N 1.5 -0.6 -0.2
C 0.5 1.5 0.0
N 1.5 2.1 -0.7
F 0.9 1.5 1.4
H -2.6 -1.2 1.8
H -1.5 -2.1 2.8
H -2.2 -2.9 1.4
H 0.5 0.4 -2.5
H -1.2 0.5 -1.9
H -0.4 -1.0 -2.1
H 1.8 -0.7 0.7
H 1.4 -1.6 -0.5
H -0.4 2.1 0.0
H 1.7 3.1 -0.4
H 2.3 1.6 -0.8

Saddle point (Å), 43.9 kcal/mol above the start
C -1.8 -1.8 1.7
N -0.7 -1.4 0.8
N -0.9 -0.3 0.4
C 0.2 0.1 -0.5
C -0.4 -0.1 -2.0
N 1.5 -0.5 -0.4
C 0.4 1.6 -0.3
N 1.5 2.1 -0.3
F 1.7 0.8 1.7
H -2.6 -1.1 1.8
H -1.3 -2.0 2.7
H -2.2 -2.8 1.4
H 0.3 0.3 -2.7
H -1.3 0.4 -2.0
H -0.5 -1.1 -2.1
H 1.8 -0.3 0.6
H 1.4 -1.5 -0.6
H -0.5 2.2 -0.1
H 1.7 3.1 -0.0
H 2.3 1.5 -0.2

Product (Å), 8.0 kcal/mol from the start
C -1.9 -1.8 1.7
N -0.8 -1.4 0.8
N -1.0 -0.3 0.3
C 0.1 0.1 -0.6
C -0.5 -0.0 -2.0
N 1.4 -0.6 -0.6
C 0.3 1.6 -0.3
N 1.4 2.1 0.2
F 3.4 0.8 1.3
H -2.7 -1.1 1.8
H -1.4 -2.0 2.7
H -2.3 -2.8 1.3
H 0.2 0.4 -2.8
H -1.5 0.5 -2.1
H -0.6 -1.1 -2.2
H 1.8 -0.4 0.3
H 1.2 -1.6 -0.6
H -0.6 2.2 -0.5
H 1.3 3.1 0.3
H 2.7 1.3 0.8

Bond lengths, start to saddle to product (Å; atoms in order): C7–F9 1.42, 2.56, 3.56; N8–H20 1.01, 1.02, 1.68; F9–H20 2.62, 2.18, 0.95